[R][SiH2]Cl with methyl vinyl ether (addition): computed barriers for 10 substituents R (gas phase, no zero-point energy; relative to separate molecules; lowest routes found; machine-learned potential)

R = chloro: C=COC.Cl[SiH2]Cl → COCC[SiH](Cl)Cl

R,barrier / kJ/mol,reaction energy / kJ/mol
difluoromethyl,141 ± 3,-136 ± 3
vinyl,163 ± 2,-128 ± 2
H,164 ± 2,-125 ± 2
cyanomethyl,168 ± 3,-125 ± 3
cyclobutyl,171 ± 3,-123 ± 3
amino,187 ± 2,-126 ± 2
chloro,192 ± 2,-133 ± 2
isopropenyl,193 ± 3,-124 ± 3
methoxy,198 ± 2,-127 ± 2
benzyl,212 ± 4,-125 ± 4